Computed reactions, easiest found (electronic energies, gas phase; reactants and products apart; ±0.7 kcal/mol)

From BC.COC(=O)/C=C\Cl

| product | barrier (kcal/mol) | reaction energy (kcal/mol) |
|---|---|---|
| CBOC.O=C/C=C\Cl | 15.9 | -29.9 |
| B[C@H](Cl)[C@@H](C)C(=O)OC | 22.1 | -23.9 |

From C=P(C)(C)C.COC(=O)/C=C/CF

| product | barrier (kcal/mol) | reaction energy (kcal/mol) |
|---|---|---|
| C=CC(CP(C)(C)(C)F)C(=O)OC | 14.5 | -47.4 |

From COC(=O)/C=C/SC.O=[N+]([O-])O

| product | barrier (kcal/mol) | reaction energy (kcal/mol) |
|---|---|---|
| COC(=O)[C@H]1ON(O)O[C@@H]1SC | 33.7 | -1.1 |